Computed reactions, easiest found (gas phase, no zero-point energy; products apart; closed-shell steps only; ±0.03 eV)

reactant: C#CCC(O)(C#N)Cc1ccco1
product: C=C=C.N#CC(=O)Cc1ccco1
barrier: 2.08 eV
reaction energy: 0.84 eV

reactant: C#CCC(O)(C#N)Cc1ccco1
product: C#CCC(=O)C#N.C=C1CC=CO1
barrier: 2.25 eV
reaction energy: 1.64 eV

reactant: C#CCC(O)(C#N)Cc1ccco1
product: N#C[C@@]1(O)C=C=C[C@H]2C=CO[C@@H]2C1
barrier: 2.76 eV
reaction energy: 0.80 eV

reactant: C#CCC(O)(C#N)Cc1ccco1
product: C#CC.N#CC(=O)Cc1ccco1
barrier: 4.10 eV
reaction energy: 0.78 eV

reactant: CCO[C@@]1(C)CN[C@@H]1C
product: C=CC(C)(CN)OCC
barrier: 2.97 eV
reaction energy: -0.18 eV

reactant: CCO[C@@]1(C)CN[C@@H]1C
product: C=C1CNC1C.CCO
barrier: 3.15 eV
reaction energy: 0.98 eV

reactant: C=C(C)C(O)(C#N)CC=O
product: C=C1C[C@@H](O)C[C@]1(O)C#N
barrier: 2.02 eV
reaction energy: -0.30 eV

reactant: C=C(C)C(O)(C#N)CC=O
product: C=C(C)C(=O)CC=O.[C-]#[NH+]
barrier: 2.53 eV
reaction energy: 1.16 eV

reactant: C=C(C)C(O)(C#N)CC=O
product: C=C1COCCC1(O)C#N
barrier: 2.60 eV
reaction energy: 0.01 eV

reactant: C=C(C)C(O)(C#N)CC=O
product: CC1(C)OC=CC1(O)C#N
barrier: 2.72 eV
reaction energy: -0.26 eV

reactant: CC(O)(C#N)CO
product: C=O.CC(O)=C=N
barrier: 2.48 eV
reaction energy: 2.29 eV

reactant: CC(O)(C#N)CO
product: C=C(C#N)CO.O
barrier: 3.16 eV
reaction energy: 0.68 eV

reactant: CC(O)(C#N)CO
product: C/C(C#N)=C/O.O
barrier: 3.42 eV
reaction energy: 0.27 eV

reactant: CC(O)(C#N)CO
product: C/C(C#N)=C\O.O
barrier: 3.42 eV
reaction energy: 0.35 eV

reactant: CC(O)(C#N)CO
product: CC1(O)COC1=N
barrier: 3.45 eV
reaction energy: 0.58 eV

reactant: CC(O)(C#N)CO
product: C.N#CC(=O)CO
barrier: 4.05 eV
reaction energy: 0.75 eV

reactant: CC(O)(C#N)CO
product: CC(=O)C#N.CO
barrier: 4.52 eV
reaction energy: 0.91 eV